Ring closure (ring of 3), calculated barrier and reaction energy (gas phase, no zero-point energy; machine-learned potential)

(barrier, reaction energy; kcal/mol)
C[CH+]CCl | CC1C[Cl+]1 | 4.6 ± 0.3 | -10.4 ± 0.3
C[CH+]C1CO1 | C[C@@H]1[C@@H]2C[O+]12 | 10.6 ± 0.2 | 0.5 ± 0.2
C[CH+]CO | CC1C[OH+]1 | 11.3 ± 0.2 | -6.7 ± 0.2
FC[CH+]CC(F)(F)F | FC(F)(F)CC1C[F+]1 | 11.4 ± 0.6 | 8.6 ± 0.6